Computed reactions and their energies (gas phase, no zero-point energy; products apart; ±3 kJ/mol)

CCCC1(N)OCC1=O
* CC/C=C(\N)C(=O)CO, ΔE -56 kJ/mol
* CCCC(=N)C(=O)CO, ΔE -47 kJ/mol
* C=O.CCC[C]N.[C-]#[O+], ΔE +219 kJ/mol
* CCC[C@@]12N[C@]1(O)CO2, ΔE +114 kJ/mol
* COC1(N)CCCC1=O, ΔE -64 kJ/mol